Easiest calculated reactions found for CC#C/C=C/C(=O)OC, by partner (gas phase, no zero-point energy; relative to separate molecules; closed-shell steps only; ±4 kJ/mol)

| partner | products | barrier (kJ/mol) | reaction energy (kJ/mol) |
|---|---|---|---|
| methylborane | CBC(=C/C)/C=C/C(=O)OC | -13 | -200 |
| nitrone | CC#C[C@@H]1ON(C)C[C@H]1C(=O)OC | 38 | -105 |
| formonitrile oxide | CC#C[C@@H]1ON=C[C@H]1C(=O)OC | 50 | -158 |
| methyl vinyl ether | COC(=O)[C@@H]1C=C=C(C)C[C@H]1OC | 119 | -41 |
| trimethylphosphine | CC#CC(/C=C(\O)OC)CP(C)C | 252 | +37 |